[1,5] shift of a group: 6 computed examples (gas phase, electronic energies; closed-shell steps only; from a machine-learned potential, ±0.02 eV)

reaction energy in eV
CPC/C(F)=C/C=N | C=C(F)/C=C\NPC | -0.12
NC1=C(C=O)C1S | NC1=CC/1=C\OS | +1.67
C=C1CNC(PC)=C1NN | CPC(=N)C(NN)=C1CC1 | +1.17
CC1C=CC(CF)=C1 | CC1C=CC=C1CF | -0.04
COC[N+]#CC1CC1 | C[O+]1CCC=C=NC1 | +1.46
CCC(N)P(Cl)C#CN=N | CCC(N)P=C=C=NNCl | +1.60